Computed reactions and their energies (gas phase, no zero-point energy; products apart; closed-shell steps only; machine-learned potential, ±0.03 eV)

Start: CNCC(OC)N(N)[SiH3]
* CNCC(OC)N([NH3+])[SiH2-], ΔE 2.01 eV
* CN/C=C/N(N)[SiH3].CO, ΔE 0.73 eV
* C[NH2+]C[C-](OC)N(N)[SiH3], ΔE 2.75 eV
* CNC/C(=N\[SiH3])OC.N, ΔE -1.11 eV
* CNCC(=N)OC.N[SiH3], ΔE -1.10 eV

Start: COC(O)(CC#N)CCO
* CO.N#CCC(=O)CCO, ΔE 0.53 eV
* C=C=N.COC(=O)CCO, ΔE 0.95 eV
* CC#N.COC(=O)CCO, ΔE -0.26 eV
* CO.N#CC/C(O)=C/CO, ΔE 1.08 eV
* CCO.COC(=O)CC#N, ΔE 0.09 eV
* C=O.COC(C)(O)CC#N, ΔE 0.79 eV

Start: N/N=C1\N=CCCO1
* C=CN=C=NN.C=O, ΔE 1.94 eV
* NN=C=N/C=C\CO, ΔE 1.09 eV
* [NH-]/[NH+]=C1\N=CCCO1, ΔE 0.97 eV
* NNC1=NC=CCO1, ΔE -0.14 eV
* N=NC1=NCCCO1, ΔE 0.24 eV

Start: COCCC(O)(OC)c1ccc(C#N)cc1
* CO.COCCC(=O)c1ccc(C#N)cc1, ΔE 0.41 eV